Loss of ethylene, calculated (gas phase, electronic energies; closed-shell steps only)

barrier in kcal/mol
CCN(C#CN)COC → C=C.COCNC#CN: 79.3 ± 0.6
CCNC(C)(Br)CC → C=C.CCC(C)(N)Br: 81.5 ± 0.6
CCOC1(N=N)CC1 → C=C.N=NC1(O)CC1: 68.9 ± 0.6
C=CC(C)(O)CC → C=C.CCC(C)=O: 86.7 ± 0.3
CCOC(C)(C)NP → C=C.CC(C)(O)NP: 74.9 ± 0.6
CCN=C=C(C)C(N)(O)CF → C=C.C[C@H](C#N)[C@](N)(O)CF: 41.1 ± 0.8